Computed reactions, easiest found (electronic energies, gas phase; reactants and products apart; closed-shell steps only)

reaction, barrier, reaction energy (kcal/mol)
NSC1=C2CO[C@@H]2[C@H]1Br -> NS/C(=C\Br)C1=COC1 | 17.0 ± 0.6 | -29.2 ± 0.6
NSC1=C2CO[C@@H]2[C@H]1Br -> NSC1=C(CO)C=C1Br | 57.4 ± 0.6 | -3.7 ± 0.6
CCC1(C)CN1CCNC -> CCC(C)C/N=C/CNC | 62.1 ± 2.1 | -15.0 ± 0.7
CCC1(C)CN1CCNC -> CCC1(C)[CH-][NH+]1CCNC | 67.6 ± 0.7 | 47.8 ± 0.7
CCC1(C)CN1CCNC -> CCC(C)(C)/N=C/CNC | 69.7 ± 2.1 | -17.3 ± 0.7
CCC1(C)CN1CCNC -> C=NC.CCC1(C)CN1C | 101.2 ± 0.7 | 20.5 ± 0.7
C/C(=C(\C#N)SS)C(C)NN -> C/C(NN)=C(\C)C(=S)C#N.S | 49.5 ± 0.8 | 8.6 ± 0.8
C/C(=C(\C#N)SS)C(C)NN -> C/C=C(\C)C(C#N)SS.N=N | 51.7 ± 0.8 | 20.4 ± 0.8
C/C(=C(\C#N)SS)C(C)NN -> C=C(C(=S)C#N)C(C)NN.S | 58.4 ± 0.8 | 27.6 ± 0.8
C/C(=C(\C#N)SS)C(C)NN -> C=C(C(=C=N)SS)C(C)NN | 64.4 ± 0.8 | 25.0 ± 0.8
C/C(=C(\C#N)SS)C(C)NN -> C[C@@H]1NN[C@]1(C)[C@@H](C#N)SS | 65.0 ± 0.8 | 9.2 ± 0.8
COCC#CN(CO)C(=O)S -> C=O.COCC#C/N=C(/O)S | 30.6 ± 0.8 | 27.5 ± 0.8
COCC#CN(CO)C(=O)S -> COCC#CNCO.O=C=S | 42.8 ± 0.8 | 1.7 ± 0.8
COCC#CN(CO)C(=O)S -> C=O.COCC=C=NC(=O)S | 44.4 ± 0.8 | 14.4 ± 0.8
COCC#CN(CO)C(=O)S -> C=C=CN(CO)C(=O)S.C=O | 47.8 ± 0.8 | 5.5 ± 0.8
COCC#CN(CO)C(=O)S -> C=O.COCC#C/N=C(\O)S | 50.5 ± 0.8 | 29.4 ± 0.8
COCC#CN(CO)C(=O)S -> COCC#CN1COC1(O)S | 65.0 ± 0.8 | 32.5 ± 0.8
C=CC(N)(C=S)OC(C)=O -> C=CC(=N)C=S.CC(=O)O | 19.1 ± 0.7 | 9.4 ± 0.7
C=CC(N)(C=S)OC(C)=O -> C=C[C@@]1(N)OC(=C)O[C@H]1S | 47.3 ± 0.8 | 12.9 ± 0.7
C=CC(N)(C=S)OC(C)=O -> C=C1O[C@@H](C)[C@@](N)(C=S)O1 | 60.3 ± 0.7 | 9.1 ± 0.7
C=CC(N)(C=S)OC(C)=O -> C=CC(N)(C=S)OC(=C)O | 75.9 ± 0.7 | 25.3 ± 0.7
C=C(C)C(N)=O.C[C@@]1(Cl)N[C@H]1Cl -> C=C(C)[C@@](N)(O)N1[C@@H](Cl)[C@]1(C)Cl | 34.8 ± 0.8 | 3.3 ± 0.8
C=C(C)C(N)=O.C[C@@]1(Cl)N[C@H]1Cl -> C/C(C[C@@]1(Cl)N[C@@]1(C)Cl)=C(/N)O | 73.4 ± 0.8 | -2.7 ± 0.8
CSCN(N)[SiH3] -> C=[N+]([NH-])[SiH3].CS | 46.7 ± 0.4 | 42.4 ± 0.4
CSCN(N)[SiH3] -> CSCN[SiH2]N | 61.3 ± 0.4 | -53.1 ± 0.4
CSCN(N)[SiH3] -> C=S.CN(N)[SiH3] | 62.1 ± 0.5 | 30.4 ± 0.4
CSCN(N)[SiH3] -> CN(N)CS[SiH3] | 70.2 ± 0.4 | 0.5 ± 0.4
CSCN(N)[SiH3] -> CSCN1N[SiH2]1.[H][H] | 76.2 ± 0.4 | 40.2 ± 0.4
CSCN(N)[SiH3] -> NN1CSC[SiH2]1.[H][H] | 76.5 ± 0.4 | 13.7 ± 0.4
C=NOC#CCO -> C#N.O=C=CCO | 9.7 ± 0.5 | -61.4 ± 0.5
CB1CC(C)C1=N -> CC1C[B-]1(C)C#[NH+] | 8.2 ± 0.5 | 3.7 ± 0.5
CB1CC(C)C1=N -> C=C(C)C(=N)BC | 42.2 ± 0.5 | -0.7 ± 0.5
CB1CC(C)C1=N -> C/B=C/C(C)C=N | 45.7 ± 0.5 | 15.5 ± 0.5
CB1CC(C)C1=N -> C/C=C\[BH-](C)C#[NH+] | 54.3 ± 0.5 | 7.5 ± 0.5
C=C(NC)C(C)(O)C=N -> C#N.CN/C(C)=C(/C)O | 39.9 ± 0.6 | 10.8 ± 0.6
C=C(NC)C(C)(O)C=N -> C/N=C1\CNCC1(C)O | 75.8 ± 2.1 | -5.9 ± 0.6
C=C(NC)C(C)(O)C=N -> C.C=C(NC)C(=O)C=N | 88.1 ± 0.6 | 13.3 ± 0.6
C=C(NC)C(C)(O)C=N -> C=C(NC)C(C)=O.C=N | 89.6 ± 0.6 | 14.2 ± 0.6
C=C(C)C1=CONC1 -> C=C(C)C1(C=O)CN1 | 36.9 ± 2.1 | -19.8 ± 0.6
C=C(C)C1=CONC1 -> CC1=C2CNOC2C1 | 46.6 ± 0.6 | 25.5 ± 0.6
[SiH3]/C=C1/CN1 -> C=C(N)C=[SiH2] | 48.2 ± 2.0 | -8.5 ± 0.3
[SiH3]/C=C1/CN1 -> C#CCN[SiH3] | 50.9 ± 0.5 | -14.2 ± 0.3
[SiH3]/C=C1/CN1 -> CN=C=C[SiH3] | 51.7 ± 0.4 | -18.2 ± 0.3
[SiH3]/C=C1/CN1 -> [SiH3][C@@H]1[C@H]2CN12 | 69.3 ± 0.4 | 10.2 ± 0.3